[1,3] hydrogen shift: 15 computed examples (gas phase, electronic energies; closed-shell steps only)

(barrier, reaction energy; kJ/mol)
- C/C=C/C(=O)CCS → C/C=C/C(O)=C\CS: 285 ± 2, 46 ± 2
- O=C=CCc1ccco1 → O=C/C=C/c1ccco1: 266 ± 2, -32 ± 2
- NCC(=O)C(=O)C(F)F → N/C=C(/O)C(=O)C(F)F: 290 ± 3, -19 ± 3
- O=C=CCCC(=O)O → O=C=CCC=C(O)O: 329 ± 1, 108 ± 1
- Cc1ccc(C(=O)C(N)=O)cc1 → Cc1ccc(C(=O)C(=N)O)cc1: 206 ± 4, 60 ± 4
- O=CC(=O)C(=O)C(F)F → O=CC(=O)C(O)=C(F)F: 335 ± 3, 16 ± 3
- CS(=O)(=O)C(=O)C(=O)CO → CS(=O)(=O)C(=O)/C(O)=C\O: 306 ± 3, -27 ± 3
- O=CC(=O)C(F)F → O=CC(O)=C(F)F: 344 ± 2, 9 ± 2
- C[C@@]1([SiH3])NN1[C@H](S)Cl → CC1([SiH3])N[NH+]1C([S-])Cl: 169 ± 2, 77 ± 2
- O=C(S)C(=O)c1ccc(Cl)cc1 → O=C(C(O)=S)c1ccc(Cl)cc1: 144 ± 4, 17 ± 4
- O=C(S)C(=O)c1ccco1 → O=C(C(O)=S)c1ccco1: 150 ± 3, 11 ± 3
- C=C(Br)C1=C(S)NC1 → C=C(Br)C1=C([S-])[NH2+]C1: 173 ± 2, 24 ± 2
- O=C=C(Cc1ccncc1)c1ccncc1 → O=C/C(=C/c1ccncc1)c1ccncc1: 262 ± 5, -9 ± 5
- NC(=O)C(=O)C(=O)CCl → N=C(O)C(=O)C(=O)CCl: 214 ± 3, 60 ± 3
- CC(=C=O)B(O)O → C=C(C=O)B(O)O: 331 ± 2, 7 ± 2